Computed reactions, easiest found (electronic energies, gas phase; products apart; closed-shell steps only; ±0.4 kcal/mol)

Reactant: C[C@H]1SN(S)C[C@H]1N
Product: CC1[SH+]N([S-])CC1N
Barrier: 39.6 kcal/mol
Reaction energy: 36.5 kcal/mol

Reactant: C[C@H]1SN(S)C[C@H]1N
Product: CCSN(S)CC=N
Barrier: 99.3 kcal/mol
Reaction energy: 14.2 kcal/mol

Reactant: C[C@H]1SN(S)C[C@H]1N
Product: CC(C=N)SN(C)S
Barrier: 102.5 kcal/mol
Reaction energy: 11.6 kcal/mol

* * *

Reactant: C[C@H]1C[C@@]2(CCO2)O1
Product: C=C1CCO1.CC=O
Barrier: 51.3 kcal/mol
Reaction energy: 14.7 kcal/mol

Reactant: C[C@H]1C[C@@]2(CCO2)O1
Product: C=CC.O=C1CCO1
Barrier: 54.2 kcal/mol
Reaction energy: -5.8 kcal/mol

* * *

Reactant: CP1CCC=N1
Product: C=PCCC=N
Barrier: 63.6 kcal/mol
Reaction energy: 29.5 kcal/mol

Reactant: CP1CCC=N1
Product: C.C1=CN=PC1
Barrier: 65.8 kcal/mol
Reaction energy: 22.0 kcal/mol

Reactant: CP1CCC=N1
Product: [C-]#[N+]P(C)CC
Barrier: 77.9 kcal/mol
Reaction energy: 12.6 kcal/mol